Calculated relative energies of isomers, kcal/mol (gas phase, electronic energies; best shapes found)

isomer,energy
N[SiH]1C=CCCS1,0.0
C1C[Si@H]2C[C@@H]1NS2,29.8 ± 0.5
NS[SiH]1C=CCC1,31.3 ± 0.5
C1C[C@H]2NS[Si@H]2C1,40.6 ± 0.5

---

isomer,energy
C=C(C)C(N[SiH2]Cl)C(C)C,0.0
C[C@H](CCl)[C@H]1N[SiH2]C1(C)C,38.0 ± 0.7
C=C(C)[C@H](N[SiH3])[C@H](C)CCl,41.5 ± 0.7

---

isomer,energy
N#C/C(CF)=C1/CNSC1O,0.0
N#C/C(=C/CNSC=O)CF,2.7 ± 0.8
N#C/C(CF)=C(\C=O)CNS,10.9 ± 0.8
N=C=C(CF)C1=C(O)SNC1,18.0 ± 0.8
N#C[C@H](CF)[C@@]12CN1S[C@@H]2O,24.9 ± 0.8
N#C/C(CF)=C(\C=[OH+])CN[S-],30.2 ± 2.1
N=C=C(CF)[C@]12CNS[C@H]1O2,31.4 ± 0.8

---

isomer,energy
C[Si]1(SCS)CCOC1,0.0
C=C[Si](C)(CO)SCS,8.6 ± 0.6
COC/C=[Si](\C)SCS,41.7 ± 0.6

---

isomer,energy
CC1=CC=NC(C)O1,0.0
CC1(C)C=CN=CO1,1.0 ± 0.6
CC(C)=C/C=N\C=O,6.7 ± 0.6
C[C@]12C[C@H]1C=NCO2,21.0 ± 0.6

---

isomer,energy
C[C@](Cl)(CC(=O)Br)[C@@H]([SiH3])C=O,0.0
C[C@@]1(Cl)[C@@H]([SiH3])CO[C@@H]1C(=O)Br,2.9 ± 0.8
C[C@]1(Cl)C=C(Br)OOC[C@@H]1[SiH3],76.9 ± 0.8